Calculated reactions, lowest barriers found (gas phase, electronic energies; reactants and products apart; closed-shell steps only)

Reactant: COC(O)/N=C/N=N
Product: C=O.N=NC/N=C/O
Barrier: 45 ± 1 kcal/mol
Reaction energy: 10 ± 1 kcal/mol

Reactant: COC(O)/N=C/N=N
Product: C=O.N=NC/N=C\O
Barrier: 49 ± 1 kcal/mol
Reaction energy: 10 ± 1 kcal/mol

Reactant: C1=C2CP12.OCPC(F)F
Product: OCP(C(F)F)C1C=PC1
Barrier: 10 ± 1 kcal/mol
Reaction energy: -67 ± 1 kcal/mol

Reactant: CCN(CBr)C(C)F
Product: C=CN(CC)CBr.F
Barrier: 45 ± 1 kcal/mol
Reaction energy: 16 ± 1 kcal/mol

Reactant: CCN(CBr)C(C)F
Product: C=NC(C)F.CCBr
Barrier: 77 ± 1 kcal/mol
Reaction energy: 18 ± 1 kcal/mol

Reactant: CCN(CBr)C(C)F
Product: C=C.CC(F)NCBr
Barrier: 82 ± 1 kcal/mol
Reaction energy: 22 ± 1 kcal/mol

Reactant: CCN(CBr)C(C)F
Product: CCN(C)C(F)CBr
Barrier: 87 ± 1 kcal/mol
Reaction energy: 7 ± 1 kcal/mol

Reactant: CC1CBC(=O)/C1=C/F
Product: CC1C[BH-](C#[O+])/C1=C/F
Barrier: 20 ± 1 kcal/mol
Reaction energy: 4 ± 1 kcal/mol

Reactant: CC1CBC(=O)/C1=C/F
Product: BC(=O)/C(=C/F)C(=C)C
Barrier: 31 ± 1 kcal/mol
Reaction energy: 20 ± 1 kcal/mol

Reactant: CC1CBC(=O)/C1=C/F
Product: C[C@H]1CBC2=C1[C@H](F)O2
Barrier: 47 ± 1 kcal/mol
Reaction energy: 23 ± 1 kcal/mol

Reactant: CC1CBC(=O)/C1=C/F
Product: C=CC.FC=C=C1BO1
Barrier: 63 ± 1 kcal/mol
Reaction energy: 52 ± 1 kcal/mol

Reactant: CC1CBC(=O)/C1=C/F
Product: C=BC(=O)/C(=C/F)CC
Barrier: 63 ± 1 kcal/mol
Reaction energy: 26 ± 1 kcal/mol

Reactant: CC1CBC(=O)/C1=C/F
Product: CC1C[B-](C#[O+])=C1CF
Barrier: 78 ± 2 kcal/mol
Reaction energy: 9 ± 1 kcal/mol

Reactant: CC1CBC(=O)/C1=C/F
Product: CC1CB=C(O)/C1=C/F
Barrier: 92 ± 2 kcal/mol
Reaction energy: 40 ± 1 kcal/mol

Reactant: C=C(NN)SC
Product: CS/C(C)=N\N
Barrier: 52 ± 1 kcal/mol
Reaction energy: -14 ± 1 kcal/mol

Reactant: C=C(NN)SC
Product: CS/C(C)=[NH+]\[NH-]
Barrier: 67 ± 1 kcal/mol
Reaction energy: 9 ± 1 kcal/mol

Reactant: C=C(NN)SC
Product: C#CNN.CS
Barrier: 72 ± 1 kcal/mol
Reaction energy: 43 ± 1 kcal/mol

Reactant: O=C1CPCN1.OB1CC=CO1
Product: OC1(OB2CC=CO2)CPCN1
Barrier: 29 ± 1 kcal/mol
Reaction energy: 8 ± 1 kcal/mol

Reactant: O=C1CPCN1.OB1CC=CO1
Product: OB1CCC(OC2=NCPC2)O1
Barrier: 36 ± 1 kcal/mol
Reaction energy: -9 ± 1 kcal/mol

Reactant: O=C1CPCN1.OB1CC=CO1
Product: OB1C=C[C@H]([C@]2(O)CPCN2)O1
Barrier: 40 ± 1 kcal/mol
Reaction energy: -2 ± 1 kcal/mol

Reactant: O=C1CPCN1.OB1CC=CO1
Product: OB1CC(OC2=NCPC2)CO1
Barrier: 44 ± 1 kcal/mol
Reaction energy: -6 ± 1 kcal/mol

Reactant: CCS/C(Cl)=C(/C)N
Product: C=C.CC(N)C(=S)Cl
Barrier: 51 ± 1 kcal/mol
Reaction energy: 28 ± 1 kcal/mol

Reactant: CCS/C(Cl)=C(/C)N
Product: CC.CC(=N)C(=S)Cl
Barrier: 62 ± 2 kcal/mol
Reaction energy: 20 ± 1 kcal/mol

Reactant: CCS/C(Cl)=C(/C)N
Product: CC(N)=C=S.CCCl
Barrier: 65 ± 1 kcal/mol
Reaction energy: 31 ± 1 kcal/mol

Reactant: CCS/C(Cl)=C(/C)N
Product: C/C(N)=C(/S)Cl.C=C
Barrier: 75 ± 1 kcal/mol
Reaction energy: 28 ± 1 kcal/mol

Reactant: CCON(C)C(=O)O
Product: CCONC.O=C=O
Barrier: 40 ± 1 kcal/mol
Reaction energy: 0 ± 1 kcal/mol

Reactant: CCON(C)C(=O)O
Product: CC=O.CN=C(O)O
Barrier: 52 ± 1 kcal/mol
Reaction energy: -12 ± 1 kcal/mol

Reactant: CCON(C)C(=O)O
Product: C=C.CN(O)C(=O)O
Barrier: 64 ± 1 kcal/mol
Reaction energy: 19 ± 1 kcal/mol

Reactant: CCON(C)C(=O)O
Product: CCO/N=C(\O)OC
Barrier: 78 ± 1 kcal/mol
Reaction energy: 17 ± 1 kcal/mol

Reactant: C[SiH2][C@]1(O)O[C@H]1N=O
Product: C[SiH2]C(=O)O/C=N\O
Barrier: 6 ± 1 kcal/mol
Reaction energy: -41 ± 1 kcal/mol

Reactant: C[SiH2][C@]1(O)O[C@H]1N=O
Product: C[SiH2]C(O)(C=O)N=O
Barrier: 36 ± 2 kcal/mol
Reaction energy: -19 ± 1 kcal/mol

Reactant: C[SiH2][C@]1(O)O[C@H]1N=O
Product: C[SiH2]C1(O)O/C1=N/O
Barrier: 62 ± 1 kcal/mol
Reaction energy: -6 ± 1 kcal/mol

Reactant: NC(CCO)N=C=O
Product: N#CO.N=CCCO
Barrier: 29 ± 1 kcal/mol
Reaction energy: 37 ± 1 kcal/mol

Reactant: NC(CCO)N=C=O
Product: N#COC(N)CCO
Barrier: 39 ± 1 kcal/mol
Reaction energy: 19 ± 1 kcal/mol

Reactant: NC(CCO)N=C=O
Product: NC1CCOC(=O)N1
Barrier: 60 ± 1 kcal/mol
Reaction energy: -16 ± 1 kcal/mol

Reactant: NC(CCO)N=C=O
Product: C=CC(N)N=C=O.O
Barrier: 73 ± 1 kcal/mol
Reaction energy: 13 ± 1 kcal/mol

Reactant: ClP1S[C@H]2O[C@H]21
Product: O=CC1SP1Cl
Barrier: 29 ± 1 kcal/mol
Reaction energy: -28 ± 1 kcal/mol

Reactant: ClP1S[C@H]2O[C@H]21
Product: O=CC(Cl)P=S
Barrier: 35 ± 1 kcal/mol
Reaction energy: -6 ± 1 kcal/mol

Reactant: ClP1S[C@H]2O[C@H]21
Product: ClP1OC=CS1
Barrier: 36 ± 1 kcal/mol
Reaction energy: -44 ± 1 kcal/mol

Reactant: ClP1S[C@H]2O[C@H]21
Product: S=CO/C=P/Cl
Barrier: 49 ± 2 kcal/mol
Reaction energy: 3 ± 1 kcal/mol

Reactant: OC1=CCC(C=S)=N1
Product: OC1=NC(C=S)C=C1
Barrier: 27 ± 1 kcal/mol
Reaction energy: 0 ± 1 kcal/mol

Reactant: OC1=CCC(C=S)=N1
Product: [O-]C1=CCC(C=S)=[NH+]1
Barrier: 51 ± 1 kcal/mol
Reaction energy: 13 ± 2 kcal/mol

Reactant: OC1=CCC(C=S)=N1
Product: O=C1CCC(C=S)=N1
Barrier: 67 ± 1 kcal/mol
Reaction energy: -9 ± 1 kcal/mol